[1,3] hydrogen shift: 15 computed examples (gas phase, no zero-point energy; closed-shell steps only; ±0.5 kcal/mol)

barrier in kcal/mol
- CS(=O)CC#[NH+] → C[S+](O)C=C=N: 32.6
- CO/C=C(\O)NO → COC/C(O)=N/O: 49.4
- C=C(S)C(C)N=O → CC(=S)C(C)N=O: 57.0
- BN1CCC1C → [BH3-][N+]1=CCC1C: 57.4
- FC(F)/C=C\P → FC(F)CC=P: 59.3
- CCC(=O)/N=C/C=O → C/C=C([O-])/[NH+]=C/C=O: 59.6
- O=C(O)C/C=C/P → O=C(O)CCC=P: 60.2
- CO/C=C\C(C)=N → COC=C=C(C)N: 65.5
- CC(=O)N1CC=CN1C → C=C(O)N1CC=CN1C: 66.6
- CC(=O)N/C=C/P → CC(=O)NCC=P: 67.3
- NC(=O)/C=C/P → NC(O)=C=CP: 67.8
- CCN(CC)C(N)CN → CCN(CC)[C-](N)C[NH3+]: 72.8
- C[C@H]1C[C@@]1(N)CO → C[C@H]1[CH-][C@@]1([NH3+])CO: 73.3
- CCC(=O)C(F)P → C/C=C(\O)C(F)P: 74.0
- O=C(O)/C=C\P → OC(O)=C=CP: 78.8